Calculated relative energies of isomers, kcal/mol (gas phase, electronic energies; best shapes found)

isomer,energy
CC(S)CBr,0.0
SCCCBr,1.4 ± 0.3
[CH2-]CC[SH+]Br,64.9 ± 2.0

isomer,energy
[N-]=[N+]=N[C@H]1C[C@H](Br)CO1,0.0
N=N/N=C1/CC(Br)CO1,5.9 ± 0.6
BrC1C/C=N/N=N\OC1,54.6 ± 0.6

isomer,energy
CCCC/C=C(/N)C=S,0.0
CCC[C@H]1C[C@@]1(N)C=S,10.6 ± 0.6
CCC[C@H]1[CH-][C@@]1([NH3+])C=S,67.7 ± 0.7
CCC[C-]1CC1([NH3+])C=S,68.8 ± 0.6
CCC[C@H]1C[C@@]1([NH3+])[C-]=S,76.0 ± 0.7

isomer,energy
C[C@H](NN)[C@]1(Cl)C=CC(=O)O1,0.0
C[C@@H]1N(N)[C@@H]2CC(=O)O[C@@]21Cl,3.5 ± 0.8
C/C(NN)=C(Cl)\C=C/C(=O)O,6.0 ± 0.8
C[C-](N[NH3+])C1(Cl)C=CC(=O)O1,69.1 ± 0.8

isomer,energy
CC(C)(N)C(N)=S,0.0
CC(=N)C(C)(N)S,13.8 ± 0.5
C[C@@]1(N)S[C@]1(C)N,14.8 ± 0.5
C[C@]1(N)SC[C@H]1N,17.5 ± 0.5
C=C(N)C(C)(N)S,19.7 ± 0.5

isomer,energy
[N-]=[N+]=NC1CCCO1,0.0
[N-]=[N+]=NCCCC=O,3.0 ± 0.6
N=N/N=C1/CCCO1,5.1 ± 0.6
C1=N/N=N\OCCC/1,52.7 ± 0.6

isomer,energy
Bn1ccnc1C,0.0
BN1C=CNC1=C,21.1 ± 0.5
BN1C[C]NC1=C,50.7 ± 0.5
B[N+]1=CC[N-]C1=C,68.5 ± 2.1
BN1C=[C-][NH2+]C1=C,82.1 ± 0.5

isomer,energy
N=C(Cl)[C@]1(F)N[C@@H]1Br,0.0
FC1=C(Cl)NNC1Br,8.6 ± 0.6
F/C=C(\Cl)N/N=C\Br,15.5 ± 0.6

isomer,energy
C[C@H]1CC=CC[C@@H]1C(C)(C)C,0.0
C=C1CCCCC1C(C)(C)C,0.2 ± 0.5
C=C[C@H]1CC[C@@H](C(C)(C)C)C1,2.1 ± 0.5
C=CCCC(C=C)C(C)(C)C,20.0 ± 0.5

isomer,energy
C=C(CS)C(C)C(=O)F,0.0
C[C@H]1[C@@H](F)OC[C@@]12CS2,8.2 ± 0.6
CC1=C(CS)COC1F,8.3 ± 0.6